Computed barriers and reaction energies (gas phase, no zero-point energy; products apart; closed-shell steps only)

reactant: CC[CH2:1][CH:2](C)[SH:3]
product: CC/[CH:1]=[CH:2]/C.[SH2:3]
bonds: broken C1–H4, C2–S3; formed S3–H4
reaction energy: 20.2 ± 0.4 kcal/mol
barrier: 66.2 ± 0.5 kcal/mol

reactant: CCC[CH:1]([CH3:2])[SH:3]
product: CCC[CH:1]=[CH2:2].[SH2:3]
bonds: broken C1–S3, C2–H4; formed S3–H4
reaction energy: 22.3 ± 0.4 kcal/mol
barrier: 70.5 ± 0.4 kcal/mol

reactant: CC[CH2:1][CH:2](C)[SH:3]
product: CC[CH3:1].C[CH:2]=[S:3]
bonds: broken C1–C2, S3–H4; formed C1–H4
reaction energy: 22.0 ± 0.4 kcal/mol
barrier: 79.8 ± 0.4 kcal/mol

reactant: CCC[CH:1](C)[SH:2]
product: CCC[C:1](C)=[S:2].[H:3][H:4]
bonds: broken C1–H3, S2–H4; formed H3–H4
reaction energy: 30.8 ± 0.4 kcal/mol
barrier: 79.9 ± 0.4 kcal/mol

reactant: CCC[CH:1]([CH3:2])[SH:3]
product: CCC[CH:1]=[S:3].[CH4:2]
bonds: broken C1–C2, S3–H4; formed C2–H4
reaction energy: 19.8 ± 0.4 kcal/mol
barrier: 89.7 ± 2.0 kcal/mol

reactant: CC(C[CH2:2][CH3:1])[SH:3]
product: CC1C[CH2:2][S:3]1.[CH4:1]
bonds: broken C1–C2, S3–H4; formed C1–H4, C2–S3
reaction energy: 18.2 ± 0.4 kcal/mol
barrier: 92.0 ± 0.5 kcal/mol


reactant: C[C@H]1C/C(=C/N)[S:1][C@H:2]1[NH2:3]
product: CC(C/C(=C/N)[SH:1])[CH:2]=[NH:3]
bonds: broken S1–C2, N3–H4; formed S1–H4
reaction energy: 14.6 ± 0.6 kcal/mol
barrier: 42.0 ± 0.6 kcal/mol

reactant: C[C@H]1C/C(=[CH:1]/N)[S:2][C@H:3]1[NH2:4]
product: CC(CC([CH2:1]N)=[S:2])[CH:3]=[NH:4]
bonds: broken S2–C3, N4–H5; formed C1–H5
reaction energy: 15.9 ± 0.7 kcal/mol
barrier: 43.5 ± 0.6 kcal/mol

reactant: N/[CH:3]=C1/C[C@H:2]([CH3:1])[C@H:5](N)[S:4]1
product: N[CH:3](C(C/[CH:2]=[CH:5]/N)=[S:4])[CH3:1]
bonds: broken C1–C2, S4–C5; formed C1–C3
reaction energy: 18.0 ± 0.6 kcal/mol
barrier: 85.0 ± 2.1 kcal/mol

reactant: C[C@H]1C/[C:1](=C/N)[S:2][C@H:3]1N
product: CC(C/[CH:1]=C/N)[C:3](N)=[S:2]
bonds: broken C1–S2, C3–H4; formed C1–H4
reaction energy: 1.5 ± 0.6 kcal/mol
barrier: 88.7 ± 0.6 kcal/mol

reactant: C[C@@H]1[C@H](N)[S:3]/[C:2](=C\N)[CH2:1]1
product: C[C@H]([C@H](N)[SH:3])[CH:1]=[C:2]=CN
bonds: broken C1–H4, C2–S3; formed S3–H4
reaction energy: 36.6 ± 0.6 kcal/mol
barrier: 94.2 ± 0.7 kcal/mol

reactant: C[C@H:1]1C/C(=C/N)S[C@H:2]1[NH2:3]
product: C[CH2:1]C/C(=C/N)S[CH:2]=[NH:3]
bonds: broken C1–C2, N3–H4; formed C1–H4
reaction energy: 12.6 ± 0.6 kcal/mol
barrier: 102.7 ± 0.6 kcal/mol


reactant: CC[O:1][N:2](C)[CH2:3]C(C)C
product: CC(C)/[CH:3]=[N:2]/C.CC[OH:1]
bonds: broken O1–N2, C3–H4; formed O1–H4
reaction energy: -18.4 ± 0.6 kcal/mol
barrier: 58.0 ± 0.6 kcal/mol

reactant: CC[O:1][N:2](CC(C)C)[CH3:3]
product: CC(C)C[N:2]=[CH2:3].CC[OH:1]
bonds: broken O1–N2, C3–H4; formed O1–H4
reaction energy: -15.1 ± 0.6 kcal/mol
barrier: 58.2 ± 0.6 kcal/mol

reactant: CC(C)CN(C)[O:3][CH2:2][CH3:1]
product: CC(C)CN(C)[OH:3].[CH2:1]=[CH2:2]
bonds: broken C1–H4, C2–O3; formed O3–H4
reaction energy: 22.0 ± 0.6 kcal/mol
barrier: 70.8 ± 0.7 kcal/mol


reactant: NNC(=[CH2:1])[CH:2](O)[N:3]=[NH:4]
product: NN/C([CH3:1])=[CH:2]/O.[N:3]#[N:4]
bonds: broken C2–N3, N4–H5; formed C1–H5
reaction energy: -49.3 ± 0.6 kcal/mol
barrier: 18.6 ± 0.6 kcal/mol

reactant: N[NH:2]C(C(O)[N:3]=[NH:4])=[CH2:1]
product: N/[N:2]=C1/C(O)[NH:3][NH:4][CH2:1]1
bonds: broken N2–H5; formed C1–N4, N3–H5
reaction energy: -16.0 ± 0.6 kcal/mol
barrier: 44.6 ± 2.1 kcal/mol

reactant: C=C(NN)[CH:1]([OH:2])[N:3]=N
product: C=C(NN)[CH:1]=[O:2].N=[NH:3]
bonds: broken C1–N3, O2–H4; formed N3–H4
reaction energy: 18.6 ± 0.6 kcal/mol
barrier: 49.3 ± 0.6 kcal/mol


reactant: CC1C[C:1](C)([CH3:2])[C:3]1=C=[O:4]
product: CC(C[C:1](C)=[CH2:2])[C:3]#C[OH:4]
bonds: broken C1–C3, C2–H5; formed O4–H5
reaction energy: 26.6 ± 0.4 kcal/mol
barrier: 56.5 ± 0.4 kcal/mol

reactant: CC1(C)C[CH:2]([CH3:1])[C:3]1=C=[O:4]
product: CC(C)(C[CH:2]=[CH2:1])[C:3]#C[OH:4]
bonds: broken C1–H5, C2–C3; formed O4–H5
reaction energy: 28.0 ± 0.4 kcal/mol
barrier: 58.3 ± 0.4 kcal/mol

reactant: C[CH:1]1[CH2:2][C:3](C)(C)[C:4]1=C=O
product: C[C:3](C)=[CH2:2].C[CH:1]=[C:4]=C=O
bonds: broken C1–C2, C3–C4
reaction energy: 31.7 ± 0.4 kcal/mol
barrier: 62.1 ± 2.0 kcal/mol

reactant: C[CH:1]1[CH2:2][C:3](C)(C)[C:4]1=C=O
product: C[C:3](C)=[C:4]=C=O.C[CH:1]=[CH2:2]
bonds: broken C1–C4, C2–C3
reaction energy: 30.2 ± 0.4 kcal/mol
barrier: 65.0 ± 2.0 kcal/mol

reactant: CC1C[C:1](C)([CH3:2])[C:3]1=C=O
product: CC(C[C:1](C)=[CH2:2])[CH:3]=C=O
bonds: broken C1–C3, C2–H4; formed C3–H4
reaction energy: -3.4 ± 0.4 kcal/mol
barrier: 66.4 ± 2.0 kcal/mol


reactant: Cl[C@H]1C=C[C:1]2=CC=C[C@H:2]12
product: Cl[C@H]1C=C[C@@H:1]2C=CC=[C:2]12
bonds: broken C2–H3; formed C1–H3
reaction energy: 3.6 ± 0.6 kcal/mol
barrier: 30.3 ± 0.6 kcal/mol

reactant: Cl[C@@H]1[C@@H]2C(=CC=[CH:1]2)C=[CH:2]1
product: Cl[C@@H]1[C@@H]2C3=C[C@H:2]1[C@H:1]2C=C3
bonds: formed C1–C2
reaction energy: 68.7 ± 0.7 kcal/mol
barrier: 69.4 ± 0.7 kcal/mol

reactant: Cl[C@H:2]1C=CC2=[CH:1]C=C[C@@H]21
product: Cl[C:2]1=CC=C2C1C=C[CH2:1]2
bonds: broken C2–H3; formed C1–H3
reaction energy: 3.8 ± 0.6 kcal/mol
barrier: 69.8 ± 0.7 kcal/mol